Easiest reactions found, calculated (gas phase, no zero-point energy; relative to separate molecules; from a machine-learned potential)

Start: O=C/C=C/[SiH3].O=[O+][O-]
- O=C[C@H]1OOO[C@@H]1[SiH3]: Ea = 4.3 ± 0.6 kcal/mol, reaction energy -48.1 ± 0.6 kcal/mol
- O=C(/C=C/[SiH3])OOO: Ea = 16.7 ± 2.1 kcal/mol, reaction energy -63.6 ± 0.6 kcal/mol
- O=C/C=C(/[SiH3])OOO: Ea = 28.8 ± 2.1 kcal/mol, reaction energy -45.2 ± 0.6 kcal/mol